Lowest calculated barriers found (gas phase, electronic energies; reactants and products apart; closed-shell steps only; machine-learned potential)

From C=CC([SiH3])N/C=C/CC#N
1. N#CCC(C=N)C/C=C/[SiH3]; barrier 159 ± 3 kJ/mol   ΔE -45 ± 3 kJ/mol  ([3,3] sigmatropic shift)
2. C=C[C@H]([SiH3])N[C@H]1C[C@H]1C#N; barrier 286 ± 3 kJ/mol   ΔE 36 ± 3 kJ/mol
3. C[C@@H]1[C@H](CC#N)C=N[C@H]1[SiH3]; barrier 310 ± 3 kJ/mol   ΔE -100 ± 3 kJ/mol
4. C=C[C@H]([SiH3])N[C@@H]1C=CC=N1; barrier 319 ± 3 kJ/mol   ΔE 19 ± 3 kJ/mol
5. C=[C-]C([SiH3])[NH2+]/C=C/CC#N; barrier 323 ± 3 kJ/mol   ΔE 320 ± 3 kJ/mol  ([1,3] hydrogen shift)


From C=C(O)/N=C(\O)CO
1. C/C(O)=N\C(=O)CO; barrier 61 ± 2 kJ/mol   ΔE -61 ± 2 kJ/mol  ([1,5] hydrogen shift)
2. C=C=NC(=O)CO.O; barrier 136 ± 2 kJ/mol   ΔE 105 ± 2 kJ/mol  (loss of water)
3. CC(=O)NC(=O)CO; barrier 182 ± 2 kJ/mol   ΔE -123 ± 2 kJ/mol


From C=NC/C(C)=C(/CO)C(C)P
1. C=NC[C@H](C)[C@@]1([C@@H](C)P)CO1; barrier 281 ± 3 kJ/mol   ΔE 26 ± 3 kJ/mol
2. C=N/C=C(\C)[C@H](CO)[C@H](C)P; barrier 320 ± 3 kJ/mol   ΔE -25 ± 3 kJ/mol  ([1,3] hydrogen shift)
3. C.C=NC/C(C)=C(\C=P)CO; barrier 329 ± 9 kJ/mol   ΔE 57 ± 3 kJ/mol  (loss of methane)
4. C=NC/C(C)=C\C(C)P.C=O; barrier 358 ± 3 kJ/mol   ΔE 67 ± 3 kJ/mol  (loss of formaldehyde)
5. C=C/C(CO)=C(/C)CN=C.P; barrier 391 ± 3 kJ/mol   ΔE 91 ± 3 kJ/mol


From CC#CCNC.OC=C=C(Cl)Cl
1. CNC=C=C(C)C(Cl)(Cl)/C=C/O; barrier 113 ± 4 kJ/mol   ΔE -184 ± 4 kJ/mol  (addition)
2. CNC=C=C(C)C(Cl)(Cl)/C=C\O; barrier 126 ± 4 kJ/mol   ΔE -191 ± 4 kJ/mol  (addition)


From NC#CNCS.NC(F)S
1. N[C][C@H](NCS)S[C@@H](N)F; barrier 83 ± 3 kJ/mol   ΔE -30 ± 3 kJ/mol  (addition)


From CC1(C(F)=C=N)COCO1
1. C/C(COC=O)=C(\F)C=N; barrier 171 ± 3 kJ/mol   ΔE -132 ± 3 kJ/mol
2. C/C(COCO)=C(\F)C#N; barrier 183 ± 3 kJ/mol   ΔE -98 ± 3 kJ/mol
3. C[C@]12OCO[C@H]1[C@]2(F)C=N; barrier 205 ± 9 kJ/mol   ΔE 12 ± 3 kJ/mol
4. C[C@]12OCO[C@H]1[NH2+][C-]=C2F; barrier 234 ± 9 kJ/mol   ΔE 95 ± 3 kJ/mol
5. CC1=C(C(=N)F)COCO1; barrier 247 ± 3 kJ/mol   ΔE -152 ± 3 kJ/mol
6. C[C@]1([C@@]2(F)C=N2)COCO1; barrier 266 ± 3 kJ/mol   ΔE 7 ± 3 kJ/mol
7. C[C@]1([C@]2(F)C=N2)COCO1; barrier 271 ± 3 kJ/mol   ΔE 9 ± 3 kJ/mol